Loss of hydrogen: 6 computed examples (electronic energies, gas phase; products apart; closed-shell steps only; ±0.5 kcal/mol)

(barrier, reaction energy; kcal/mol)
CCSCCS | CCSCC=S.[H][H] | 85 | +34
C=C(C)C[SiH2]ON(C)CN | C=C(C)C[SiH]1NCN(C)O1.[H][H] | 49 | +1
C[Si](C)(C)[SiH2]Cl | C[Si]1(C)C[SiH]1Cl.[H][H] | 94 | +45
C[BH-]1C(CCSN)[S+]1N | C[B-]12N[S+]1C2CCSN.[H][H] | 69 | +18
C=CC(N)CO | C=CC(N)C=O.[H][H] | 91 | +27
N=CC(O)PC=C=CN | N=C(C=O)PC=C=CN.[H][H] | 86 | +26